Calculated barriers (gas phase, no zero-point energy; relative to separate molecules; closed-shell steps only; machine-learned potential)

reaction, barrier (kcal/mol)
C[C@H](CC[C@@H](N)S)[C@@H](C)O>>C[C@H](CC[C@@H]([NH3+])[S-])[C@@H](C)O  33 ± 1
C[C@H](CC[C@@H](N)S)[C@@H](C)O>>CC[C@@H](C)[C@@H](C)O.NC=S  76 ± 1
N=CC(=N)OCOF>>F.N#CC=N.O=CO  40 ± 1
N=CC(=N)OCOF>>F.N=CC(=N)OC=O  41 ± 2
N=CC(=N)OCOF>>N=CC(=N)OC(O)F  45 ± 1
N=CC(=N)OCOF>>N#CC=N.OCOF  66 ± 1
C1C2CN1NP2.OC(Br)Br>>C1C2CN1[NH2+]P2.O=CBr.[Br-]  -5 ± 1
C#CC#COC=C>>C#C.C#CC=C=O  46 ± 1
C#CC#COC=C>>C#CC1=[C-][O+]=CC1  48 ± 1
C#CC#COC=C>>C1=C=C2OC2CC=1  67 ± 1
C#CC#COC=C>>C=C1CC#C[C]O1  116 ± 1
C=C1CC(C)NN1C(C)C>>C=CC.CC1=NNC(C)C1  51 ± 1
CC(=S)C#CC(C)(C)F>>C=C(C)C#CC(C)=S.F  59 ± 1
CC(=S)C#CC(C)(C)F>>CC(=S)C(F)=C=C(C)C  59 ± 1
CC(=S)C#CC(C)(C)F>>C=C(S)C#CC(C)(C)F  60 ± 1
CC(=S)C#CC(C)(C)F>>CC(=S)C1=C(F)C1(C)C  68 ± 1
CC(=S)C#CC(C)(C)F>>CC(S)=C=C1CC1(C)F  70 ± 1
CC(=S)C#CC(C)(C)F>>CSC(C)=C=C=C(C)F  84 ± 2